Calculated reaction energies (gas phase, no zero-point energy; reactants and products apart; ±1.8 kJ/mol)

Start: CS[C@]12C[C@@H](N)[C@@]1(N)C[C@H]2Cl
* C=C(N)C(N)C/C(=C/Cl)SC, reaction energy -19 kJ/mol
* CS[C@@]1(C)[C@H](Cl)C[C@]1(N)C=N, reaction energy -18 kJ/mol

Start: COC1C(C)=C(O)C1(C)C
* CO/C=C(\C)C(O)=C(C)C, reaction energy -15 kJ/mol
* CO[C@H]1[C@@H](C)C(=O)C1(C)C, reaction energy -44 kJ/mol
* CC1=CC(C)(C)C1=O.CO, reaction energy +21 kJ/mol
* COC(C(C)=C=O)C(C)C, reaction energy -24 kJ/mol
* CC(C)=C(O)C(C)(C)C=O, reaction energy -81 kJ/mol

Start: C1=NCSN=N1.S=C1CON1
* C1=NCSNN1SC1=CON1, reaction energy -11 kJ/mol
* C1=NCSN(SC2=CON2)N1, reaction energy +5 kJ/mol
* C1=NN2SCN1C1(CON1)S2, reaction energy -3 kJ/mol

Start: OC1(F)NCO1
* F.O=C1NCO1, reaction energy -24 kJ/mol
* C=N.O=C(O)F, reaction energy -23 kJ/mol
* O=C(F)NCO, reaction energy -124 kJ/mol
* NCOC(=O)F, reaction energy -110 kJ/mol
* C=O.N=C(O)F, reaction energy +30 kJ/mol